[3,3] sigmatropic shift: 6 computed examples (electronic energies, gas phase; from a machine-learned potential)

(reaction energy; kcal/mol)
- NC(=O)N1CC1C(Br)=C=O → NC1=NCC=C(Br)C(=O)O1: -21.8 ± 0.7
- C/C=C(\C)POC#N → CC(=P)C(C)N=C=O: -8.6 ± 0.6
- C=C[C@H](N)B(N=C)[C@@H](C)Cl → CC(Cl)/B=N\CC/C=C/N: -5.2 ± 0.7
- C=NC(Cl)C(=C)/C(N)=C(\C)N → C=C=C(N)C(C)(N)C/N=C/Cl: 11.8 ± 0.8
- C#CB1CCC1(C=C)CO → OC/C1=C\CC=C=BCC1: 20.3 ± 0.8
- CC(OC=O)C1=CC1 → C/C=C1\CC1OC=O: -11.8 ± 0.3